Calculated relative energies of isomers, kJ/mol (gas phase, electronic energies; best shapes found)

isomer,energy
[O-][N+]1=COCC1F,0
O/N=C1/OCC1F,15 ± 2
O=N[C@H]1OC[C@@H]1F,88 ± 2
O=N[C@H]1O[C@@H]1CF,96 ± 2
O=[N+]=CC(F)C[O-],236 ± 9

isomer,energy
C/N=C/C=C(/C)CO,0
C=NC/C=C(/C)CO,46 ± 2
CC1=CCN(C)OC1,112 ± 2